Lowest calculated barriers found (gas phase, electronic energies; products apart; from a machine-learned potential)

Reactions of O=C(O)N(Cl)c1ccc(Cl)cc1
→ ClNc1ccc(Cl)cc1.O=C=O: activation energy 39.4 ± 0.8 kcal/mol; ΔE -6.7 ± 0.8 kcal/mol  (loss of carbon dioxide)
→ Cl/N=C1\C=CC(Cl)=CC1.O=C=O: activation energy 43.6 ± 0.8 kcal/mol; ΔE +12.2 ± 0.8 kcal/mol  (loss of carbon dioxide)
→ Cl/N=C1/C=CC(Cl)=CC1.O=C=O: activation energy 54.0 ± 0.8 kcal/mol; ΔE +9.3 ± 0.8 kcal/mol  (loss of carbon dioxide)
Reactions of COc1ccc(N(CC#N)C(=O)O)cc1
→ COC1=CC/C(=N/CC#N)C=C1.O=C=O: activation energy 45.1 ± 1.1 kcal/mol; ΔE +24.5 ± 1.1 kcal/mol  (loss of carbon dioxide)
→ C=C=NC1C=C(OC)C=C/C1=N\C(=O)O: activation energy 70.2 ± 1.1 kcal/mol; ΔE +54.1 ± 1.1 kcal/mol  ([3,3] sigmatropic shift)
→ C=C=NC1C=C(OC)C=C/C1=N/C(=O)O: activation energy 70.5 ± 1.1 kcal/mol; ΔE +52.5 ± 1.1 kcal/mol  ([3,3] sigmatropic shift)
→ COC1=C[C@@H]2OC(=O)N(CC#N)[C@H]2C=C1: activation energy 76.9 ± 1.1 kcal/mol; ΔE +31.5 ± 1.1 kcal/mol
Reactions of O=C(O)NC1CO1
→ O=C(O)/N=C/CO: activation energy 43.9 ± 0.5 kcal/mol; ΔE -5.8 ± 0.5 kcal/mol
→ NC1CO1.O=C=O: activation energy 45.9 ± 0.5 kcal/mol; ΔE +1.0 ± 0.5 kcal/mol  (loss of carbon dioxide)
→ O=CCNC(=O)O: activation energy 50.6 ± 0.5 kcal/mol; ΔE -21.1 ± 0.5 kcal/mol
→ OC(O)=NC1CO1: activation energy 51.6 ± 0.5 kcal/mol; ΔE +14.0 ± 0.5 kcal/mol  ([1,3] hydrogen shift)
→ O.O=C=NC1CO1: activation energy 58.4 ± 0.5 kcal/mol; ΔE +23.6 ± 0.5 kcal/mol  (loss of water)
→ CC(=O)NC(=O)O: activation energy 61.4 ± 2.1 kcal/mol; ΔE -38.8 ± 0.5 kcal/mol
→ N=C(O)OC1CO1: activation energy 76.8 ± 0.5 kcal/mol; ΔE +23.3 ± 0.5 kcal/mol  ([1,3] shift of a group)